[4+2] cycloaddition, calculated (gas phase, no zero-point energy; relative to separate molecules; ±3 kJ/mol)

barrier, reaction energy in kJ/mol
C=C([SiH3])C=N.C=C/C=C1/CS1 | N=C[C@@]1([SiH3])CCC=C[C@]12CS2 | 74 | -195
C=C([SiH3])C=N.C=C/C=C1/CS1 | N=C[C@@]1([SiH3])CC=C[C@]2(CS2)C1 | 94 | -201
C=C([SiH3])C=N.C=C/C=C1/CS1 | N=C[C@@]1([SiH3])CCC=C[C@@]12CS2 | 97 | -201
C#CC(Br)=C=C.FC1CC=C1S | C=C1C(Br)=C=C[C@@H]2C[C@H](F)[C@]12S | 102 | -173
C#C/C=C(/C)O.CC1CN1C#N | C[C@@H]1CN1C1=N[C@@](C)(O)C=C=C1 | 180 | 4
C/C(N)=C\C#N.N/C(F)=C1/CN1 | C[C@@]1(N)C=C=N[C@]2(CN2)[C@]1(N)F | 198 | 19